Calculated reactions, lowest barriers found (gas phase, electronic energies; reactants and products apart; closed-shell steps only; from a machine-learned potential)

Reactions of CC1C=C(CBr)S1
* C/C=C/C(=S)CBr, energy change -19 ± 2 kJ/mol, barrier 107 ± 2 kJ/mol
* C/C=C\C(=S)CBr, energy change -4 ± 2 kJ/mol, barrier 138 ± 2 kJ/mol
* Br.C=C1C=C(C)S1, energy change 75 ± 2 kJ/mol, barrier 229 ± 2 kJ/mol
Reactions of C=C=CNCN.CC(Cl)=C=N
* C=C[C@@H](NCN)[C@@](C)(Cl)C#N, energy change -245 ± 3 kJ/mol, barrier 44 ± 3 kJ/mol
* CC(Cl)(C#N)C/C=C\NCN, energy change -280 ± 3 kJ/mol, barrier 75 ± 3 kJ/mol
* C=C(/C=[NH+]/CN)/C([NH-])=C(\C)Cl, energy change -54 ± 9 kJ/mol, barrier 75 ± 3 kJ/mol
* CC(Cl)(C#N)C/C=C/NCN, energy change -284 ± 3 kJ/mol, barrier 76 ± 3 kJ/mol
Reactions of ClC[C@@H]1CNC[C@@H](Cl)S1
* C=C1CNCC(Cl)S1.Cl, energy change 71 ± 3 kJ/mol, barrier 261 ± 3 kJ/mol
* SC(Cl)CN/C=C/CCl, energy change 72 ± 3 kJ/mol, barrier 326 ± 9 kJ/mol
* SC(CCl)CN/C=C\Cl, energy change 68 ± 3 kJ/mol, barrier 330 ± 9 kJ/mol
Reactions of NC1CC2=C(C=N1)CCS2
* C=C1SCC/C1=C/N=C/N, energy change 46 ± 3 kJ/mol, barrier 171 ± 3 kJ/mol
* NC1C=C2SCCC2=CN1, energy change 5 ± 3 kJ/mol, barrier 204 ± 3 kJ/mol
* N.c1cc2c(cn1)CCS2, energy change -51 ± 3 kJ/mol, barrier 215 ± 3 kJ/mol
* N=CCC1=C(C=N)CCS1, energy change 57 ± 3 kJ/mol, barrier 232 ± 3 kJ/mol
* C/C=C1/C=NC(N)CC1=S, energy change 61 ± 3 kJ/mol, barrier 300 ± 3 kJ/mol
* C1=N[C@@H]2C[C@]3(N2)SCC[C@H]13, energy change 84 ± 3 kJ/mol, barrier 312 ± 9 kJ/mol
* C=C[C@@H]1C=N[C@H](N)CC1=S, energy change 93 ± 3 kJ/mol, barrier 313 ± 3 kJ/mol